[1,3] hydrogen shift: 15 computed examples (electronic energies, gas phase; closed-shell steps only)

barrier, reaction energy in kcal/mol
- CS(=O)(=O)CC(=O)/N=C/OC(F)(F)F → CS(=O)(O)=CC(=O)/N=C/OC(F)(F)F: 60.1 ± 1.0, 36.0 ± 1.0
- C=C(C)/C=N\C(C)=O → C=C(C)/C=[NH+]\C(=C)[O-]: 67.0 ± 0.6, 37.3 ± 0.6
- O=C1CN(S)C(O)=C1O → Oc1cn(S)c(O)c1O: 72.8 ± 0.6, 12.2 ± 0.6
- C=NC(=O)CC(=O)OC → C=N/C(O)=C\C(=O)OC: 58.7 ± 0.6, 12.1 ± 0.6
- CC#CC[NH2+]C(C)=O → CC#CC/[NH+]=C(\C)O: 42.1 ± 0.6, -8.8 ± 0.6
- CC(=O)/C=N\C(C)=O → C=C(O)/N=C\C(C)=O: 69.2 ± 0.6, 17.4 ± 0.6
- CC(=N)CC(N)/N=C/O → CC(=N)CC(N)NC=O: 35.6 ± 0.6, -11.1 ± 0.6
- C#CC(=C)NN → C#C/C(C)=N\N: 57.5 ± 0.4, -12.3 ± 0.4
- N/C=C/Cl → N=CCCl: 62.8 ± 0.3, -2.4 ± 0.3
- O=C1CC2CC=C12 → OC1=CC2CC=C12: 85.9 ± 0.3, 22.2 ± 0.3
- SC1NCSCO1 → [S-]C1[NH2+]CSCO1: 33.0 ± 0.5, 18.2 ± 0.5
- CC(=O)Nc1cccc(C(F)F)c1 → C/C(O)=N\c1cccc(C(F)F)c1: 43.5 ± 0.9, 10.4 ± 0.9
- CS(=O)CC(=O)/N=C\S(C)(=O)=O → [CH2-][S+](O)CC(=O)/N=C\S(C)(=O)=O: 53.1 ± 0.9, 31.0 ± 0.8
- C[Si](C)(C)/C=N/C(=O)CBr → C[Si](C)(C)/C=N/C(O)=C\Br: 64.2 ± 0.7, 15.8 ± 0.7
- C=NC(=O)CO → C=N/C(O)=C\O: 70.8 ± 0.4, 17.3 ± 0.4